Easiest computed reactions found for COCc1ccncc1, by partner (gas phase, electronic energies; relative to separate molecules; ±0.9 kcal/mol)

- 1,3-butadiene → COCC1=CC=N[C@@H]2CC=CC[C@H]12 (barrier 36.5 kcal/mol, reaction energy -13.0 kcal/mol)
- N,N-dimethylvinylamine → COCC1=C[C@@H]2C[C@H](N(C)C)[C@H]1C=N2 (barrier 30.3 kcal/mol, reaction energy -0.2 kcal/mol)
- hydrogen fluoride → COCC1=CC(F)NC=C1 (barrier 31.1 kcal/mol, reaction energy 8.8 kcal/mol)
- formonitrile oxide → COCC1=CC2ON=CN2C=C1 (barrier 16.1 kcal/mol, reaction energy -13.7 kcal/mol)